[R]c1ccc[nH]1 with hydrogen fluoride (addition): computed barriers for 8 substituents R (electronic energies, gas phase; relative to separate molecules; closed-shell steps only; lowest routes found; ±0.6 kcal/mol)

R = benzyl: F.c1ccc(Cc2ccc[nH]2)cc1 → FC1C=C(Cc2ccccc2)NC1

R,barrier / kcal/mol,reaction energy / kcal/mol
silyl,51,13
carbamoyl,53,15
2-hydroxyethyl,45,9
ethyl,45,8
hydroxy,39,4
cyclopropyl,44,8
acetyl,55,15
benzyl,44,8